Easiest reactions found, calculated (gas phase, electronic energies; reactants and products apart; closed-shell steps only; machine-learned potential)

From CC(=S)OCCCl

| product | barrier (kJ/mol) | reaction energy (kJ/mol) |
|---|---|---|
| C=CCl.CC(=O)S | 205 ± 2 | 57 ± 2 |
| CC(=O)SCCCl | 207 ± 2 | -57 ± 2 |
| C=C(S)OCCCl | 265 ± 2 | 78 ± 2 |
| CC1(Cl)OCCS1 | 271 ± 2 | -20 ± 2 |
| C=COC(C)=S.Cl | 305 ± 2 | 78 ± 2 |
| C=CCl.CC(O)=S | 308 ± 2 | 65 ± 2 |
| C[C]S.O=CCCl | 369 ± 2 | 300 ± 2 |


From C=C=C(C)C(O)C(C)(C)Br

| product | barrier (kJ/mol) | reaction energy (kJ/mol) |
|---|---|---|
| CC#CC.CC(C)(Br)C=O | 177 ± 3 | 49 ± 3 |
| C=C=CC.CC(C)(Br)C=O | 357 ± 3 | 66 ± 3 |
| C=C=C(C)C=O.CC(C)Br | 393 ± 3 | 43 ± 3 |


From CCC(C)CCNN

| product | barrier (kJ/mol) | reaction energy (kJ/mol) |
|---|---|---|
| C=N.CCC(C)CN | 384 ± 9 | 5 ± 2 |


From CSC/C=C(/Cl)CCNN

| product | barrier (kJ/mol) | reaction energy (kJ/mol) |
|---|---|---|
| C=CC(Cl)CCNN.C=S | 195 ± 3 | 118 ± 3 |
| CSCC=C=CCNN.Cl | 295 ± 3 | 129 ± 3 |
| CSC/C=C(/Cl)CC=N.N | 296 ± 9 | -48 ± 3 |


From C=CCOC(C)=S

| product | barrier (kJ/mol) | reaction energy (kJ/mol) |
|---|---|---|
| C=CCSC(C)=O | 136 ± 2 | -55 ± 2 |
| C=C1OCC(C)S1 | 215 ± 2 | -27 ± 2 |
| C=C=C.CC(=O)S | 240 ± 2 | 96 ± 2 |
| C[C@@]12OC[C@@H]1CS2 | 292 ± 2 | 47 ± 2 |
| CC1(S)C=CCO1 | 318 ± 2 | -16 ± 2 |


From NO.OCC1CO1

| product | barrier (kJ/mol) | reaction energy (kJ/mol) |
|---|---|---|
| COC(CO)ON | 282 ± 2 | -101 ± 2 |
| COC(CO)NO | 383 ± 2 | -110 ± 2 |